Lowest calculated barriers found (gas phase, no zero-point energy; products apart; closed-shell steps only; machine-learned potential, ±3 kJ/mol)

**CC1(C)CCCC1(C)O**
  C=C1CCCC1(C)C.O   barrier 277 kJ/mol; reaction energy 61 kJ/mol  (loss of water)
  CCCC(C)(C)C(C)=O   barrier 340 kJ/mol; reaction energy 12 kJ/mol
  CC(=O)CCCC(C)C   barrier 349 kJ/mol; reaction energy 13 kJ/mol
  C.CC1(C)CCCC1=O   barrier 360 kJ/mol; reaction energy 22 kJ/mol  (loss of methane)
  C=C(O)CCCC(C)C   barrier 448 kJ/mol; reaction energy 61 kJ/mol

---

**C=COC(=O)C(P)CC**
  C=CO[C@]1(O)P[C@H]1CC   barrier 224 kJ/mol; reaction energy 115 kJ/mol
  CC=O.CCC(P)=C=O   barrier 266 kJ/mol; reaction energy 104 kJ/mol  (loss of acetaldehyde)
  C=CO.CCC1PC1=O   barrier 275 kJ/mol; reaction energy 182 kJ/mol
  C=CO/C(O)=C(/P)CC   barrier 315 kJ/mol; reaction energy 99 kJ/mol  ([1,3] hydrogen shift)
  C=COPC(C=O)CC   barrier 381 kJ/mol; reaction energy 32 kJ/mol
  CCC1PCCOC1=O   barrier 402 kJ/mol; reaction energy -67 kJ/mol